Partners for C=C(C)CC#N: lowest computed barriers found (gas phase, no zero-point energy; relative to separate molecules; closed-shell steps only)

| partner | products | barrier (kcal/mol) | reaction energy (kcal/mol) |
|---|---|---|---|
| nitrone | C=C(C)CC1=NCN(C)O1 | 15.8 ± 0.7 | -23.1 ± 0.7 |
| formic acid | C=C(C)CC(=N)OC=O | 22.9 ± 0.6 | -0.2 ± 0.6 |
| vinyl alcohol | C=C(C)CC(=N)CC=O | 23.6 ± 0.6 | -14.7 ± 0.6 |
| hydroxyborane | CC(CBO)CC#N | 17.6 ± 0.6 | -32.4 ± 0.6 |
| N,N-dimethylvinylamine | C/C(=C\C#N)CC(C)N(C)C | 29.4 ± 0.8 | -23.4 ± 0.8 |
| phenol | CC(C)(CC#N)Oc1ccccc1 | 46.0 ± 0.9 | -16.0 ± 0.9 |
| phosphine | CC(C)(P)CC#N | 46.6 ± 2.1 | -24.2 ± 0.5 |
| methylborane | CBC(C)(C)CC#N | -2.5 ± 0.6 | -32.1 ± 0.6 |
| hydrogen fluoride | CC(C)(F)CC#N | 43.4 ± 0.5 | -18.2 ± 0.5 |
| ozone | CC1(CC#N)COOO1 | 4.1 ± 0.7 | -57.4 ± 0.8 |
| hydroxylamine | CC(C)(CC#N)ON | 46.8 ± 0.6 | -21.4 ± 0.6 |